Calculated reaction path (gas phase, no zero-point energy; ±1.9 kJ/mol)

C=COCCc1ccccc1 → C=Cc1ccccc1.CC=O (loss of acetaldehyde)

Start (Å)
C -0.800 -0.193 -3.098
C 0.135 0.085 -2.194
O 0.389 1.356 -1.788
C 1.398 1.514 -0.802
C 0.809 1.616 0.599
C 0.126 0.349 1.037
C -1.225 0.143 0.764
C -1.847 -1.050 1.115
C -1.122 -2.055 1.746
C 0.227 -1.860 2.025
C 0.844 -0.664 1.671
H -1.407 0.583 -3.538
H -0.954 -1.218 -3.394
H 0.748 -0.684 -1.737
H 2.108 0.684 -0.859
H 1.925 2.433 -1.051
H 0.104 2.446 0.614
H 1.622 1.862 1.286
H -1.786 0.917 0.258
H -2.893 -1.195 0.891
H -1.604 -2.982 2.023
H 0.795 -2.635 2.520
H 1.894 -0.516 1.895

Saddle point (Å), 201 kJ/mol above the start
C -0.707 1.172 -2.462
C 0.486 0.499 -2.707
O 1.605 1.019 -2.418
C 1.683 1.324 -0.443
C 0.381 1.229 0.075
C -0.054 -0.004 0.806
C -1.403 -0.369 0.805
C -1.839 -1.506 1.475
C -0.927 -2.304 2.157
C 0.416 -1.951 2.169
C 0.848 -0.810 1.501
H -0.696 2.254 -2.461
H -1.649 0.684 -2.671
H 0.447 -0.573 -2.932
H 2.364 0.491 -0.378
H 2.130 2.292 -0.601
H -0.321 1.149 -1.025
H -0.040 2.157 0.453
H -2.115 0.242 0.264
H -2.886 -1.771 1.457
H -1.262 -3.190 2.677
H 1.132 -2.560 2.705
H 1.894 -0.536 1.537

Product (Å), -7 kJ/mol from the start
C -0.396 -0.621 -2.253
C 0.989 -1.125 -2.003
O 1.994 -0.466 -2.132
C 1.602 2.335 -0.035
C 0.454 2.117 0.613
C -0.087 0.793 0.950
C -1.464 0.634 1.127
C -2.013 -0.616 1.391
C -1.186 -1.729 1.496
C 0.190 -1.579 1.356
C 0.736 -0.330 1.090
H -0.375 0.424 -2.547
H -0.866 -1.226 -3.031
H 1.059 -2.179 -1.675
H 2.222 1.522 -0.388
H 1.928 3.341 -0.247
H -0.985 -0.747 -1.344
H -0.162 2.963 0.896
H -2.109 1.499 1.044
H -3.081 -0.718 1.516
H -1.609 -2.702 1.702
H 0.842 -2.435 1.463
H 1.807 -0.220 0.994

Bond lengths, start to saddle to product (Å; atoms in order): O3-C4 1.42, 2.00, 3.52; C5-H17 1.09, 1.31, 3.76; C1-H17 4.64, 1.49, 1.09